[R]CS(=O)(=O)Cl with hydrogen cyanide (addition): calculated barriers for 17 substituents R (gas phase, no zero-point energy; relative to separate molecules; closed-shell steps only; lowest routes found; ±0.7 kcal/mol)

R = isopropenyl: C#N.C=C(C)CS(=O)(=O)Cl → C=C(C)C=S(=O)(Cl)OC=N

| R | barrier relative to R = H (kcal/mol) | reaction energy (kcal/mol) |
|---|---|---|
| carboxy | -7.7 | +33.7 |
| methylsulfonyl | -6.1 | +37.5 |
| methoxycarbonyl | -5.6 | +34.7 |
| dihydroxyboryl | -4.5 | +38.7 |
| mercapto | -2.7 | +40.3 |
| isopropenyl | -1.7 | +41.1 |
| 4-(trifluoromethyl)phenyl | -1.3 | +41.0 |
| fluoromethyl | -1.2 | +42.1 |
| tert-butyl | -0.7 | +43.3 |
| H | 0.0 | +44.3 |
| cyclopropyl | 0.0 | +44.0 |
| 4-methoxyphenyl | +0.2 | +42.1 |
| 2-hydroxyethyl | +0.4 | +44.0 |
| allyl | +0.6 | +44.2 |
| ethyl | +1.7 | +44.6 |
| 4-chlorophenyl | +3.8 | +41.5 |
| amino | +4.0 | +41.6 |
(R = H: 55.3 kcal/mol)